Calculated reactions (electronic energies, gas phase; relative to separate molecules; from a machine-learned potential)

# N=CCC(S)N(N)C(=S)N=S
→ N=CCC1S[NH+]([S-])C(=S)N1N: activation energy 20.9 ± 2.1 kcal/mol
→ N=CC/C(S)=N/N.S=C=NS: activation energy 28.3 ± 2.1 kcal/mol
→ N=CCC1SSN=C(S)N1N: activation energy 31.5 ± 2.2 kcal/mol

---

# B[C@H]1CC=N[C@](O)(Cl)[C@@H]1N
→ B[C@H]1CC=NC(=O)[C@@H]1N.Cl: activation energy 22.1 ± 0.7 kcal/mol  (loss of hydrogen chloride)
→ B/C(=C\N)C/C=N\C(O)Cl: activation energy 83.4 ± 0.7 kcal/mol

---

# CC1=NCC1.Cc1ncoc1Cl
→ C=C1N=CO[C@]1(Cl)[C@]1(C)CCN1: activation energy 37.1 ± 0.8 kcal/mol  (addition)
→ C=C1CCN1C1NC(C)=C(Cl)O1: activation energy 39.7 ± 0.8 kcal/mol  (addition)
→ CC1=CCN1C1NC(C)=C(Cl)O1: activation energy 44.0 ± 0.8 kcal/mol  (addition)
→ C[C@@]1([C@@]2(C)CC=N2)N=CO[C@H]1Cl: activation energy 44.2 ± 0.8 kcal/mol  (addition)
→ CC1=C(Cl)O[C@H]([C@]2(C)CC=N2)N1: activation energy 44.3 ± 0.8 kcal/mol  (addition)
→ CC1=CCN1[C@]1(Cl)OC=N[C@H]1C: activation energy 48.5 ± 0.8 kcal/mol  (addition)
→ CC1=N[C@H]([C@@H]2CN=C2C)O[C@H]1Cl: activation energy 63.4 ± 0.8 kcal/mol  (addition)

---

# CCN(C#CN)COC
→ COCN1[C]C(N)CC1: activation energy 49.7 ± 0.7 kcal/mol
→ C=C.COCN=C=CN: activation energy 50.5 ± 0.6 kcal/mol  (loss of ethylene)
→ C=O.CCN(C)C#CN: activation energy 69.8 ± 0.7 kcal/mol  (loss of formaldehyde)
→ C=C.COCNC#CN: activation energy 79.3 ± 0.6 kcal/mol  (loss of ethylene)

---

# CC1=CSC1.O=C1SC2NN12
→ C=C1CS[C@H]1[C@]1(O)S[C@H]2NN21: activation energy 38.2 ± 0.8 kcal/mol  (addition)
→ CC1=CS[C@H]1O[C@@H]1S[C@@H]2NN21: activation energy 54.8 ± 0.8 kcal/mol  (addition)

---

# CC[C@H](Cl)[C@H](N)CN
→ CC/C=C(\N)CN.Cl: activation energy 53.7 ± 0.6 kcal/mol  (loss of hydrogen chloride)
→ C/C=C/C(N)CN.Cl: activation energy 58.3 ± 0.6 kcal/mol  (loss of hydrogen chloride)
→ C=C(N)C(Cl)CC.N: activation energy 76.7 ± 0.6 kcal/mol  (loss of ammonia)
→ CCC(Cl)/C=C/N.N: activation energy 81.2 ± 0.6 kcal/mol  (loss of ammonia)
→ CCCCl.N=CCN: activation energy 107.1 ± 0.6 kcal/mol